[1,3] hydrogen shift, calculated barrier and reaction energy (electronic energies, gas phase; closed-shell steps only; from a machine-learned potential, ±0.6 kcal/mol)

(barrier, reaction energy; kcal/mol)
O=c1cc(Cl)[nH]c(=O)[nH]1>>O=c1nc(O)cc(Cl)[nH]1  44.2  10.9
O=C1NNCNC1O>>OC1=NNCNC1O  48.0  7.7
C=C(C)CC(=O)NCF>>C=C(C)/C=C(/O)NCF  64.7  21.4
CC(Br)(C=C=CO)CO>>CC(Br)(/C=C\C=O)CO  55.0  -18.3
CC1NC(=O)NC1=O>>Cc1[nH]c(=O)[nH]c1O  81.2  22.9
CC1=C=C(N)CC(O)O1>>CC1=CC(=N)CC(O)O1  28.7  -40.5
CCCNC(C)=O>>CCC/N=C(\C)O  45.6  13.5
CNC(=O)CP(C)C>>CN/C(O)=C\P(C)C  62.3  21.3
COCNC(C)=O>>C=C(O)NCOC  67.1  25.5
CNC(=O)CC(N)=O>>CN/C(O)=C\C(N)=O  56.8  15.4
O=C(CCl)NCC(F)(F)F>>O/C(=C/Cl)NCC(F)(F)F  65.3  25.0
CNC(=O)CS(C)=O>>CN/C([O-])=C\[S+](C)O  50.9  27.3
C#CCNC(=O)CO>>C#CCN/C(O)=C\O  68.3  27.0
O=c1cc(F)[nH]c(=O)[nH]1>>O=c1nc(O)cc(F)[nH]1  43.7  10.7
CNC(=O)Cc1ccncc1>>C/N=C(/O)Cc1ccncc1  46.4  14.3
N#CCCC(=O)NCCO>>N#CC/C=C(\[O-])[NH2+]CCO  75.1  39.5
O=Cc1cc(=O)[nH]c(=O)[nH]1>>O=Cc1cc(=O)nc(O)[nH]1  54.6  16.5
CN(C)C1NC(=O)NC1=O>>CN(C)C1NC(=O)N=C1O  57.9  16.7
CNC(=O)CB(O)O>>C/N=C(/O)CB(O)O  50.8  16.2
FCC1=CCN=CS1>>FCC1=CC=NCS1  88.8  -0.1
CCNC(=O)CP(=O)(O)O>>CCN/C(O)=C\P(=O)(O)O  60.8  21.6
CP(C)CNC(=O)CC#N>>CP(C)C[NH2+]/C([O-])=C\C#N  72.5  29.6
CC(=O)NCc1ccncc1>>C=C(O)NCc1ccncc1  67.3  26.3
COC(=O)CNC(=O)CP(C)C>>COC(=O)C/N=C(/O)CP(C)C  51.4  17.4
C=C(C)CNC(=O)CS(C)=O>>C=C(C)CN/C([O-])=C\[S+](C)O  51.0  27.2